Isomers by computed energy, kcal/mol (gas phase, electronic energies; best shapes found; from a machine-learned potential, ±0.6 kcal/mol)

CP(C)[C@@H]1COC(=O)[C@@H]1CO < CP1C[C@@]2(O)OC[C@@H]1[C@H]2CO < CP(C)C1COC(O)=C1CO
0, 13, 23

C=NC(O)/N=C/CCO < C=NC(O)N/C=C\CO < C=N[C@@H](O)N[C@@H]1CCO1
0, 4, 13

O=C1OCCC1[SiH3] < [SiH3]OC1=CCCO1 < C=CC([SiH3])C(=O)O < O=C=CCCO[SiH3] < OC1=C([SiH3])CCO1 < O=CCC([SiH3])C=O < O=C=C([SiH3])CCO
0, 3, 7, 10, 19, 20, 24

CC1=C(C)CC(S)=C1 < CC1=CC(S)C=C1C ≈ C=C1CC(S)C=C1C ≈ CC1=CC(S)=CC1C
0, 2, 2, 2